Ring opening, calculated (gas phase, electronic energies)

(barrier, reaction energy; kcal/mol)
C[C@]1(N)C[C@@]2(N[C@H]2O)[SiH2]1>>CC1(N)C[C-](/[NH+]=C/O)[SiH2]1  38 ± 1  20 ± 1
CCC[C@H](N)[C@]1(O)ON1C>>CCCC(N)/C(O)=[N+](\C)[O-]  38 ± 1  -9 ± 1
C#CC1C=C(N)P1C>>C#C/C=C/C(N)=P/C  23 ± 1  -2 ± 1
CP1C(F)=C(F)C1(C)Br>>C/P=C(F)\C(F)=C(/C)Br  35 ± 1  8 ± 1
O=C=C1C2SN12>>[O+]#CC1=NC1[S-]  3 ± 1  1 ± 2
C/N=C1\CCN1>>C=[NH+]C(=C)[N-]C  55 ± 1  39 ± 1